Isomers by computed energy, kcal/mol (gas phase, no zero-point energy; best shapes found; machine-learned potential, ±0.6 kcal/mol)

isomer,energy
CC1=CC(CF)C1=S,0.0
C=CC(F)C(C)=C=S,3.9
C[C@]12C(=S)C[C@H]1[C@@H]2F,9.9
CC#CSC/C=C/F,16.9